Hydrogen transfer between molecules, calculated reaction energy and barrier (gas phase, no zero-point energy; relative to separate molecules; products in contact; closed-shell steps only)

(reaction energy, barrier; kcal/mol)
- ClC1=CC=C=N1.SSCCl → ClC1C=CC#[N+]1.[S-]SCCl: -15.9 ± 2.1, 6.9 ± 2.1
- NCSC#CCl.OCC1CON1 → NC[S+]=C=CCl.OCC1CO[N-]1: 32.4 ± 2.2, 41.2 ± 2.2
- CC(=O)O.[CH2-][S+](C)C → C=C([O-])O.C[S+](C)C: 6.4 ± 0.6, 19.5 ± 0.6
- C/C=C(/N)NC.O=C=C(S)C=O → CC/C(N)=[NH+]/C.O=C=C([S-])C=O: -22.2 ± 0.8, 1.8 ± 0.8
- C=C1NCON1.N=C(O)S → CC1=[NH+]OCN1.N=C([O-])S: -1.2 ± 0.7, 7.5 ± 0.7
- C=C1CC1=S.C=CP(C)NC → C=CP(=C)=[NH+]C.CC1=C([S-])C1: 43.4 ± 2.1, 45.7 ± 2.1